[1,5] hydrogen shift, calculated reaction energy and barrier (electronic energies, gas phase; closed-shell steps only; from a machine-learned potential, ±2 kJ/mol)

reaction energy, barrier in kJ/mol
CC1=CCC(O)C=C1C | CC1=C(C)CC(O)C=C1 | 3 | 179
CC1=CC(SNN)=C(N)C1 | CC1C=C(N)C(SNN)=C1 | 25 | 158
CO/C(=C/CN)C(=O)F | COC(/C=C/N)=C(/O)F | 73 | 194
CC1=CC(SNN)=C(N)C1 | CC1C=C(SNN)C(=N)C1 | 20 | 370
CC(=C=C=O)N=C=O | C=C(C#CO)N=C=O | 88 | 330
CCC#C/N=C/S | CC=C=C=NCS | 38 | 332
CN(C#[NH+])CN | CN(C#N)C[NH3+] | 10 | 118